Isomers, calculated energies in kcal/mol (gas phase, no zero-point energy; best shapes found; ±0.6 kcal/mol)

isomer,energy
COCC(=O)C(O)CN,0.0
COC/C(O)=C(\O)CN,6.8
COC[C@@]1(O)O[C@@H]1CN,15.3

isomer,energy
C=CC(=C=S)CCl,0.0
CC=C=CC(=S)Cl,5.1
CC=C=C(Cl)C=S,10.6
C/C=C1/C(=S)C1Cl,23.4

isomer,energy
CC/C(=C\C=N)NC,0.0
C=C/C(=C/CN)NC,11.9
C=NC/C(=C/C)NC,15.6
CC/C(=N/C)C1CN1,19.9
C/C=C(\NC)C1CN1,22.5
C=[NH+][CH-]/C(=C/C)NC,37.2